Calculated start, saddle point and product (gas phase, no zero-point energy; from a machine-learned potential, ±0.5 kcal/mol)

O=C1NCCCS1 → OC1=NCCCS1 ([1,3] hydrogen shift)

Reactant (Å):
O -2.32 1.58 -1.09
C -1.37 1.01 -0.62
N -1.35 -0.32 -0.36
C -0.34 -1.08 0.35
C 1.05 -0.60 0.01
C 1.25 0.83 0.49
S 0.10 1.98 -0.32
H -2.25 -0.75 -0.52
H -0.46 -2.12 0.05
H -0.50 -1.03 1.43
H 1.22 -0.66 -1.06
H 1.78 -1.24 0.51
H 2.24 1.20 0.24
H 1.12 0.89 1.57

Transition state (Å), 43.5 kcal/mol above it:
O -2.37 1.29 -1.03
C -1.25 0.92 -0.54
N -1.35 -0.34 -0.20
C -0.30 -1.18 0.34
C 1.08 -0.61 0.03
C 1.22 0.83 0.49
S 0.11 1.97 -0.40
H -2.52 0.02 -0.71
H -0.39 -2.17 -0.08
H -0.42 -1.27 1.42
H 1.27 -0.67 -1.04
H 1.83 -1.22 0.54
H 2.22 1.21 0.30
H 1.02 0.92 1.56

Product (Å), at 11.0 kcal/mol:
O -2.36 1.32 -1.01
C -1.28 0.70 -0.48
N -1.35 -0.52 -0.15
C -0.20 -1.23 0.38
C 1.16 -0.62 0.05
C 1.24 0.82 0.50
S 0.05 1.85 -0.40
H -3.04 0.64 -1.06
H -0.25 -2.25 -0.01
H -0.32 -1.31 1.47
H 1.34 -0.68 -1.02
H 1.93 -1.21 0.55
H 2.21 1.26 0.29
H 1.04 0.91 1.57

Changing bonds at start, saddle and product (Å; atoms numbered as listed): N3–H8 1.01, 1.33, 2.24; O1–H8 2.40, 1.32, 0.97